Computed activation energies (electronic energies, gas phase; relative to separate molecules; closed-shell steps only; machine-learned potential)

Start: CCC(C)(O)SN(N)P
- CCC(C)(O)SN=P.N: barrier 198 ± 3 kJ/mol  (loss of ammonia)
- CCC(C)=O.NN(P)S: barrier 222 ± 3 kJ/mol
- C/C=C(\C)SN(N)P.O: barrier 323 ± 3 kJ/mol  (loss of water)

---

Start: CC(=S)/C(=C/N)N=O
- CC(=S)/C(C=N)=N/O: barrier 48 ± 2 kJ/mol  ([1,5] hydrogen shift)
- CC1=C(N=O)C(N)S1: barrier 81 ± 2 kJ/mol  (ring closure (ring of 4))
- C=C(S)/C(=C/N)N=O: barrier 254 ± 2 kJ/mol  ([1,3] hydrogen shift)

---

Start: CC(C)(C)[O+]1CC1c1ccncc1
- C/C(=[O+]/C(C)(C)C)c1ccncc1: barrier 178 ± 4 kJ/mol
- C=Cc1ccncc1.C[O+]=C(C)C: barrier 246 ± 4 kJ/mol

---

Start: COC1(C)NO1.OC1(Br)CCS1
- CO[C@]1(C)ON1CC[C@@](O)(S)Br: barrier 242 ± 4 kJ/mol

---

Start: BCC1(C)CCOC1
- BCC(C)(C=C)CO: barrier 356 ± 2 kJ/mol
- BCC(C)(C=O)CC: barrier 373 ± 9 kJ/mol
- BC.CC1=CCOC1: barrier 394 ± 2 kJ/mol
- BC[C@H]1COC[C@H]1C: barrier 440 ± 2 kJ/mol

---

Start: C[C@H]1C[C@H](N)[C@@H](C)[SiH2]O1
- C/C=C/[C@H](N)[C@@H](C)[SiH2]O: barrier 306 ± 3 kJ/mol
- C/C=C\[C@H](N)[C@@H](C)[SiH2]O: barrier 320 ± 3 kJ/mol
- CC[SiH2]OC(C)CC=N: barrier 417 ± 3 kJ/mol
- CC(C)O[SiH2]C(C)C=N: barrier 435 ± 3 kJ/mol

---

Start: C/C=C(\CSC)NC
- C=C(CC)NC.C=S: barrier 181 ± 2 kJ/mol
- C=C(NC)C(C)SC: barrier 226 ± 2 kJ/mol  ([1,3] shift of a group)
- CC/C(CSC)=N/C: barrier 268 ± 2 kJ/mol  ([1,3] hydrogen shift)
- C/N=C1/CC1C.CS: barrier 314 ± 2 kJ/mol  (loss of methanethiol)

---

Start: COC#CCCl
- C=C=C(Cl)OC: barrier 193 ± 2 kJ/mol  ([1,3] shift of a group)
- C=C=C=O.CCl: barrier 305 ± 2 kJ/mol  (loss of chloromethane)
- COC=C=CCl: barrier 349 ± 2 kJ/mol  ([1,3] hydrogen shift)

---

Start: CCSCCS.S=C1OSS1
- CCSCCSC1(S)OSS1: barrier 136 ± 3 kJ/mol  (addition)

---

Start: C=C(OC#CSC)C(C)NC
- C#CC(C)NC.CSC=C=O: barrier 184 ± 3 kJ/mol
- C=C=C(C)NC.CSC=C=O: barrier 193 ± 3 kJ/mol
- CN[C@H](C)[C@@]12C[C@]1(SC)[C]O2: barrier 218 ± 3 kJ/mol
- CNC(C)C(=O)CC#CSC: barrier 229 ± 3 kJ/mol  ([1,3] shift of a group)
- CN[C@H](C)[C@]12C[C@@]1([C]SC)O2: barrier 236 ± 3 kJ/mol
- C=C(OC1=C[S+]1[CH2-])C(C)NC: barrier 325 ± 9 kJ/mol

---

Start: O=C(Br)C#CO
- Br.O=C=C=C=O: barrier 103 ± 2 kJ/mol  (loss of hydrogen bromide)
- O=C=C(Br)[C]O: barrier 118 ± 2 kJ/mol  ([1,2] shift of a group)
- O=C=C=C(O)Br: barrier 171 ± 2 kJ/mol  ([1,5] hydrogen shift)
- O=C=CC(=O)Br: barrier 257 ± 2 kJ/mol

---

Start: C=C=C(CC(C)C)C(C)(C)C
- CC(C)CC1=CCCC1(C)C: barrier 449 ± 2 kJ/mol